Computed reactions, easiest found (gas phase, electronic energies; products apart; closed-shell steps only; machine-learned potential, ±0.7 kcal/mol)

Reactant: CCNC(=O)NCC(C)=O
Product: CCN1C(=O)NCC1(C)O
Barrier: 42 kcal/mol
Reaction energy: -7 kcal/mol

Reactant: CCNC(=O)NCC(C)=O
Product: CCNC1=NCC(C)(O)O1
Barrier: 42 kcal/mol
Reaction energy: +11 kcal/mol

Reactant: CCNC(=O)NCC(C)=O
Product: CC/N=C(\[O-])[NH2+]CC(C)=O
Barrier: 49 kcal/mol
Reaction energy: +32 kcal/mol

Reactant: CCNC(=O)NCC(C)=O
Product: CC[NH2+]/C([O-])=N/CC(C)=O
Barrier: 50 kcal/mol
Reaction energy: +30 kcal/mol

Reactant: CCNC(=O)NCC(C)=O
Product: CCN/C(O)=N/CC(C)=O
Barrier: 52 kcal/mol
Reaction energy: +15 kcal/mol

Reactant: CCNC(=O)NCC(C)=O
Product: C=C.CC(=O)CNC(=N)O
Barrier: 66 kcal/mol
Reaction energy: +37 kcal/mol

---

Reactant: O=C(NCCl)Nc1ccncc1
Product: C=NC(=O)Nc1ccncc1.Cl
Barrier: 37 kcal/mol
Reaction energy: +20 kcal/mol

Reactant: O=C(NCCl)Nc1ccncc1
Product: [O-]/C(=N\CCl)[NH2+]c1ccncc1
Barrier: 53 kcal/mol
Reaction energy: +38 kcal/mol

---

Reactant: O=C(Nc1ccc(F)cc1)Nc1cccs1
Product: [O-]/C(=N\c1cccs1)[NH2+]c1ccc(F)cc1
Barrier: 47 kcal/mol
Reaction energy: +29 kcal/mol

Reactant: O=C(Nc1ccc(F)cc1)Nc1cccs1
Product: Nc1cccs1.O=C=Nc1ccc(F)cc1
Barrier: 48 kcal/mol
Reaction energy: +23 kcal/mol

---

Reactant: O=C(NCF)NOC(F)(F)F
Product: O/C(=N/OC(F)(F)F)NCF
Barrier: 45 kcal/mol
Reaction energy: +8 kcal/mol

Reactant: O=C(NCF)NOC(F)(F)F
Product: [O-]/C(=N\OC(F)(F)F)[NH2+]CF
Barrier: 53 kcal/mol
Reaction energy: +31 kcal/mol

Reactant: O=C(NCF)NOC(F)(F)F
Product: O/C(=N/CF)NOC(F)(F)F
Barrier: 54 kcal/mol
Reaction energy: +18 kcal/mol

Reactant: O=C(NCF)NOC(F)(F)F
Product: NOC(F)(F)F.O=C=NCF
Barrier: 58 kcal/mol
Reaction energy: +23 kcal/mol

Reactant: O=C(NCF)NOC(F)(F)F
Product: C=NC(=O)NOC(F)(F)F.F
Barrier: 58 kcal/mol
Reaction energy: +23 kcal/mol

Reactant: O=C(NCF)NOC(F)(F)F
Product: C=N.O=C(F)NOC(F)(F)F
Barrier: 61 kcal/mol
Reaction energy: +29 kcal/mol

---

Reactant: NC(=O)NCCO
Product: NC1(O)NCCO1
Barrier: 43 kcal/mol
Reaction energy: +16 kcal/mol

Reactant: NC(=O)NCCO
Product: N=C(O)NCCO
Barrier: 48 kcal/mol
Reaction energy: +16 kcal/mol

Reactant: NC(=O)NCCO
Product: N/C(O)=N\CCO
Barrier: 49 kcal/mol
Reaction energy: +15 kcal/mol

Reactant: NC(=O)NCCO
Product: N=C([O-])[NH2+]CCO
Barrier: 50 kcal/mol
Reaction energy: +31 kcal/mol

Reactant: NC(=O)NCCO
Product: N.O=C=NCCO
Barrier: 53 kcal/mol
Reaction energy: +23 kcal/mol

Reactant: NC(=O)NCCO
Product: C=CNC(N)=O.O
Barrier: 74 kcal/mol
Reaction energy: +11 kcal/mol

Reactant: NC(=O)NCCO
Product: C=O.CNC(N)=O
Barrier: 96 kcal/mol
Reaction energy: +22 kcal/mol

---

Reactant: CS(=O)(=O)NC(=O)NCCl
Product: CS(=O)(=O)/N=C(/O)NCCl
Barrier: 41 kcal/mol
Reaction energy: +9 kcal/mol

Reactant: CS(=O)(=O)NC(=O)NCCl
Product: C=NC(=O)NS(C)(=O)=O.Cl
Barrier: 44 kcal/mol
Reaction energy: +27 kcal/mol

Reactant: CS(=O)(=O)NC(=O)NCCl
Product: CS(=O)(O)=NC(=O)NCCl
Barrier: 45 kcal/mol
Reaction energy: +23 kcal/mol

Reactant: CS(=O)(=O)NC(=O)NCCl
Product: CS(=O)(=O)N/C(O)=N\CCl
Barrier: 51 kcal/mol
Reaction energy: +19 kcal/mol

Reactant: CS(=O)(=O)NC(=O)NCCl
Product: CS(=O)([O-])=NC(=O)[NH2+]CCl
Barrier: 55 kcal/mol
Reaction energy: +26 kcal/mol

Reactant: CS(=O)(=O)NC(=O)NCCl
Product: CS(N)(=O)=O.O=C=NCCl
Barrier: 59 kcal/mol
Reaction energy: +24 kcal/mol

Reactant: CS(=O)(=O)NC(=O)NCCl
Product: C=S(=O)(O)NC(=O)NCCl
Barrier: 73 kcal/mol
Reaction energy: +48 kcal/mol